Easiest reactions found, calculated (gas phase, no zero-point energy; relative to separate molecules; ±0.05 eV)

reactant: N#CCc1ccccc1.Nc1ccccc1
product: N=C1C=CC=CC1C(=N)Cc1ccccc1
barrier: 1.75 eV
reaction energy: 0.85 eV

reactant: Cc1ccc(CC(=O)/N=C\C(F)F)cc1
product: Cc1ccc(C/C(O)=N/C=C(F)F)cc1
barrier: 1.91 eV
reaction energy: 0.43 eV

reactant: Cc1ccc(CC(=O)/N=C\C(F)F)cc1
product: CC1=C[C@H]2C3=C[C@@H]1[C@H](C(F)F)N2C(=O)C3
barrier: 2.32 eV
reaction energy: 1.76 eV